Computed reactions and their energies (electronic energies, gas phase; relative to separate molecules; machine-learned potential)

reactant: C=C[CH:4]=[CH2:3].N#C[c:1]1cc[cH:2]cc1
product: C=C[C@H:4]1[C@:1]2(C#N)C=C[C@@H:2](C=C2)[CH2:3]1
bonds: formed C1–C4, C2–C3
reaction energy: +6.6 ± 0.8 kcal/mol

reactant: C(C=[CH2:4])=[CH2:3].N#Cc1ccc[cH:1][cH:2]1
product: N#CC1=CC=C[C@H:1]2[C@@H:2]1[CH2:3]C=C[CH2:4]2
bonds: formed C1–C4, C2–C3
reaction energy: -10.2 ± 0.9 kcal/mol

reactant: C=[CH:3]C=[CH2:4].c1ccc([C:1]#[N:2])cc1
product: C=[C:3]=C[CH2:4][C:1](c1ccccc1)=[NH:2]
bonds: broken C3–H5; formed C1–C4, N2–H5
reaction energy: +5.7 ± 0.8 kcal/mol

reactant: C=[CH:4]C=[CH2:3].N#Cc1cc[cH:2][cH:1]c1
product: C=[C:4]=C[CH2:3][CH:2]1C=CC(C#N)=C[CH2:1]1
bonds: broken C4–H5; formed C1–H5, C2–C3
reaction energy: +23.9 ± 0.8 kcal/mol

---

reactant: C(C=[CH2:2])=[CH2:1].[CH:3]#[N:4]
product: C1=C[CH2:2][N:4]=[CH:3][CH2:1]1
bonds: formed C1–C3, C2–N4
reaction energy: -23.5 ± 0.4 kcal/mol

reactant: C(C=[CH2:2])=[CH2:1].N#[CH:3]
product: N#[C:3][CH2:2]/C=C\[CH3:1]
bonds: broken C3–H4; formed C1–H4, C2–C3
reaction energy: -27.1 ± 0.4 kcal/mol

reactant: C=[CH:2]C=[CH2:1].[CH:3]#[N:4]
product: C=[C:2]=C[CH2:1][CH:3]=[NH:4]
bonds: broken C2–H5; formed C1–C3, H5–N4
reaction energy: +5.0 ± 0.4 kcal/mol

reactant: C=[CH:4]C=[CH2:3].[CH:1]#[N:2]
product: C=[C:4]=C[CH2:3][N:2]=[CH2:1]
bonds: broken C4–H5; formed C1–H5, N2–C3
reaction energy: +13.2 ± 0.4 kcal/mol

reactant: C(C=[CH2:3])=[CH2:2].N#[CH:1]
product: N#[C:1][CH2:2]/C=C/[CH3:3]
bonds: broken C1–H4; formed C1–C2, H4–C3
reaction energy: -28.9 ± 0.4 kcal/mol

reactant: [CH2:3]=[CH:4][CH:5]=[CH2:6].[CH:1]#[N:2]
product: [CH:1]1=[N:2][C@H:4]2[CH2:3][C@H:5]2[CH2:6]1
bonds: formed C1–C6, N2–C4, C3–C5
reaction energy: -15.3 ± 0.4 kcal/mol

---

reactant: C(C=[CH2:4])=[CH2:3].Cl[C:1]#[N:2]
product: Cl[C:1]1=[N:2][CH2:3]C=C[CH2:4]1
bonds: formed C1–C4, N2–C3
reaction energy: -36.7 ± 0.5 kcal/mol

reactant: C=[CH:4]C=[CH2:3].Cl[C:1]#[N:2]
product: C=[C:4]=C[CH2:3]/[N:2]=[CH:1]/Cl
bonds: broken C4–H5; formed C1–H5, N2–C3
reaction energy: +1.9 ± 0.5 kcal/mol

---

reactant: C=C[CH:3]=[CH2:4].N#CO[c:1]1cc[cH:2]cc1
product: C=C[C@@H:3]1[C@:1]2(OC#N)C=C[C@@H:2](C=C2)[CH2:4]1
bonds: formed C1–C3, C2–C4
reaction energy: +3.3 ± 0.9 kcal/mol

reactant: C=C[CH:4]=[CH2:3].N#COc1c[cH:2]cc[cH:1]1
product: C=C[C@@H:4]1[C@H:2]2C=C[C@H:1](C(OC#N)=C2)[CH2:3]1
bonds: formed C1–C3, C2–C4
reaction energy: +4.3 ± 0.9 kcal/mol

---

reactant: C(C=[CH2:4])=[CH2:3].NC(=O)[C:1]#[N:2]
product: NC(=O)[C:1]1=[N:2][CH2:4]C=C[CH2:3]1
bonds: formed C1–C3, N2–C4
reaction energy: -34.1 ± 0.6 kcal/mol

reactant: C(C=[CH2:4])=[CH2:3].N#C[C:1](N)=[O:2]
product: N#C[C:1]1(N)[O:2][CH2:4]C=C[CH2:3]1
bonds: formed C1–C3, O2–C4
reaction energy: -13.2 ± 0.6 kcal/mol

reactant: C=C[CH:4]=[CH2:3].N#CC([NH2:1])=[O:2]
product: C=C[CH:4]([O:2]C(C#N)=[NH:1])[CH3:3]
bonds: broken N1–H5; formed O2–C4, H5–C3
reaction energy: -2.8 ± 0.6 kcal/mol

reactant: NC(=O)[C:1]#[N:2].[CH2:3]=[CH:4][CH:5]=[CH2:6]
product: NC(=O)[C:1]1=[N:2][C@@H:5]2[C@H:4]([CH2:3]1)[CH2:6]2
bonds: formed C1–C3, N2–C5, C4–C6
reaction energy: -25.1 ± 0.6 kcal/mol

reactant: C=[CH:4]C=[CH2:3].N#C[C:1](N)=[O:2]
product: C=[C:4]=C[CH2:3][C:1](N)(C#N)[OH:2]
bonds: broken C4–H5; formed C1–C3, O2–H5
reaction energy: +10.7 ± 0.6 kcal/mol

---

reactant: CO/[CH:4]=C/C=[CH2:3].C[C:1]#[N:2]
product: CO[CH:4]1C=C[CH2:3][N:2]=[C:1]1C
bonds: formed C1–C4, N2–C3
reaction energy: -14.4 ± 0.6 kcal/mol

reactant: C(#[N:1])[CH3:2].CO/C=C/[CH:4]=[CH2:3]
product: CO/C=C/[CH2:4][CH2:3][N:1]=C=[CH2:2]
bonds: broken C2–H5; formed N1–C3, H5–C4
reaction energy: +13.3 ± 0.6 kcal/mol

reactant: CO/C=C/[CH:3]=[CH2:2].N#C[CH3:1]
product: CO/C=C/[CH:3]([CH2:1]C#N)[CH3:2]
bonds: broken C1–H4; formed C1–C3, H4–C2
reaction energy: -20.4 ± 0.6 kcal/mol

reactant: CO/[CH:3]=C/C=[CH2:2].N#C[CH3:1]
product: CO[CH2:3]/C=C\[CH2:2][CH2:1]C#N
bonds: broken C1–H4; formed C1–C2, H4–C3
reaction energy: -13.2 ± 0.6 kcal/mol

---

reactant: CO/[CH:4]=C\C=[CH2:3].O=C(O)[C:1]#[N:2]
product: CO[CH:4]1C=C[CH2:3][C:1](C(=O)O)=[N:2]1
bonds: formed C1–C3, N2–C4
reaction energy: -32.6 ± 0.8 kcal/mol

---

reactant: C=C/[CH:3]=[CH:4]/OC.N#CCC(=[O:1])[OH:2]
product: C=C[CH2:3][CH:4](OC)[O:1]C(CC#N)=[O:2]
bonds: broken O2–H5; formed O1–C4, H5–C3
reaction energy: -15.0 ± 0.8 kcal/mol

reactant: C=C/[CH:3]=[CH:4]/OC.N#C[CH2:1]C(O)=[O:2]
product: C=C[CH2:3][CH:4](OC)[O:2]/C(O)=[CH:1]\C#N
bonds: broken C1–H5; formed O2–C4, H5–C3
reaction energy: +4.9 ± 0.8 kcal/mol

reactant: CO/C=C/[CH:4]=[CH2:3].O=C(O)[CH2:1]C#[N:2]
product: CO/C=C/[CH2:4][CH2:3][N:2]=C=[CH:1]C(=O)O
bonds: broken C1–H5; formed N2–C3, H5–C4
reaction energy: +1.8 ± 0.8 kcal/mol

reactant: CO/C=C/[CH:3]=[CH2:2].N#CCC(=O)[OH:1]
product: CO/C=C/[CH2:3][CH2:2][O:1]C(=O)CC#N
bonds: broken O1–H4; formed O1–C2, H4–C3
reaction energy: -12.8 ± 0.8 kcal/mol